Loss of water, calculated (gas phase, no zero-point energy; products apart; closed-shell steps only; machine-learned potential, ±0.7 kcal/mol)

(barrier, reaction energy; kcal/mol)
C[C@H]1[C@@H](O)CS[C@@H]1CO | C[C@H]1C=CS[C@@H]1CO.O | 73.1 | 12.8
COCC(F)(OC)P(C)O | C=PC(F)(COC)OC.O | 68.7 | 39.3
CCNCC(C)(O)CC | CCN/C=C(/C)CC.O | 75.1 | 13.1
C=C(C)OC(=O)CO/C=N/O | C=C(C)OC(=O)COC#N.O | 67.1 | -16.8
N=C(O)C(=O)Cl | N#CC(=O)Cl.O | 69.6 | 17.5
CNC(O)CC(C)=C(N)N | C/N=C/CC(C)=C(N)N.O | 58.4 | 10.2